Retro-[4+2] cycloaddition: 6 computed examples (gas phase, electronic energies; products apart; from a machine-learned potential, ±3 kJ/mol)

barrier, reaction energy in kJ/mol
S=C1C2=CC1(Br)C=NO2>>C#N.O=C1C=C(Br)C1=S  5  -318
C1CC2=NC(CCO2)N1>>C=C1N=CCCO1.C=N  92  15
OCC1=C=CC(F)OC1>>C#CC(=C)CO.O=CF  98  -44
BrC1=NCOCO1>>C=NC(=O)Br.C=O  130  74
OCC1=C=CC(F)OC1>>C=O.OCC#C/C=C/F  145  44
C=C1C#CC(=O)CS1>>C=C=C=C=C=O.C=S  170  156